Lowest calculated barriers found (gas phase, electronic energies; products apart; closed-shell steps only; from a machine-learned potential)

{
 "reactant": "C=C(C)[C@@](F)(CC)[C@@](C)(F)P",
 "reactions_kcal_mol": [
  {
   "product": "C=C(C)C(F)(CC)C(C)=P.F",
   "reaction_energy": 9.1,
   "barrier": 52.4,
   "error": 0.8,
   "type": "loss of hydrogen fluoride"
  },
  {
   "product": "CC[C@]1(F)[C@@H](C)CP[C@]1(C)F",
   "reaction_energy": -22.7,
   "barrier": 78.5,
   "error": 0.8
  }
 ]
}

* * *

{
 "reactant": "NC(=C=O)[C@@H]1[C@@H]2C=C(N)[C@]12O",
 "reactions_kcal_mol": [
  {
   "product": "NC1=C[C@]2(O)C=C[C@]2(N)C1=O",
   "reaction_energy": -54.2,
   "barrier": 16.0,
   "error": 0.8,
   "type": "[3,3] sigmatropic shift"
  },
  {
   "product": "NC(=C=O)C1C=CC(N)=C1O",
   "reaction_energy": -46.0,
   "barrier": 23.1,
   "error": 2.2,
   "type": "ring opening"
  }
 ]
}

* * *

{
 "reactant": "C=CCC(C)(C)CCl",
 "reactions_kcal_mol": [
  {
   "product": "C=CC.CC(C)=CCl",
   "reaction_energy": 22.5,
   "barrier": 60.4,
   "error": 0.6,
   "type": "loss of propene"
  },
  {
   "product": "C=C(C)CCl.C=CC",
   "reaction_energy": 24.2,
   "barrier": 60.6,
   "error": 0.6,
   "type": "loss of propene"
  },
  {
   "product": "C=CCC(C)(Cl)CC",
   "reaction_energy": -1.5,
   "barrier": 67.0,
   "error": 0.6
  },
  {
   "product": "CC(C)(CCl)C1CC1",
   "reaction_energy": 6.8,
   "barrier": 78.5,
   "error": 2.1
  },
  {
   "product": "CC1(C)CC(CCl)C1",
   "reaction_energy": 1.8,
   "barrier": 84.9,
   "error": 2.1
  },
  {
   "product": "C[C@H]1C[C@](C)(CCl)C1",
   "reaction_energy": 1.8,
   "barrier": 100.2,
   "error": 0.6
  },
  {
   "product": "CC1(CCl)CCCC1",
   "reaction_energy": -14.8,
   "barrier": 105.9,
   "error": 0.6
  }
 ]
}

* * *

{
 "reactant": "CCCC(C)(C=O)CC(C)=O",
 "reactions_kcal_mol": [
  {
   "product": "CCC[C@@]1(C)C=C(C)O[C@@H]1O",
   "reaction_energy": 3.2,
   "barrier": 46.6,
   "error": 0.5
  },
  {
   "product": "C=C(O)CC(C)(C=O)CCC",
   "reaction_energy": 8.8,
   "barrier": 71.5,
   "error": 0.5,
   "type": "[1,3] hydrogen shift"
  },
  {
   "product": "CCCC(C)(C=O)/C=C(/C)O",
   "reaction_energy": 7.5,
   "barrier": 73.0,
   "error": 0.5,
   "type": "[1,3] hydrogen shift"
  },
  {
   "product": "CC(=O)C[C@@]1(C)CCC[C@@H]1O",
   "reaction_energy": -5.6,
   "barrier": 77.6,
   "error": 0.5
  },
  {
   "product": "CC(C)=O.CCCC(C)=C=O",
   "reaction_energy": 23.2,
   "barrier": 77.9,
   "error": 2.0,
   "type": "loss of acetone"
  },
  {
   "product": "CC/C=C(\\C)CC(C)=O.[C-]#[O+].[H][H]",
   "reaction_energy": 35.1,
   "barrier": 78.1,
   "error": 0.5
  },
  {
   "product": "CC(=O)CCCC(C)(C)C=O",
   "reaction_energy": -1.4,
   "barrier": 95.3,
   "error": 0.5
  }
 ]
}